Easiest reactions found, calculated (gas phase, electronic energies; reactants and products apart; ±3 kJ/mol)

Start: COC1(C)CNCC=N1

| product | barrier (kJ/mol) | reaction energy (kJ/mol) | kind |
|---|---|---|---|
| C=O.CC1=NCCNC1 | 192 | 52 | loss of formaldehyde |
| CC1=NC=CNC1.CO | 248 | 46 | loss of methanol |
| C=C/N=C(\C)OC.C=N | 263 | 100 | retro-[4+2] cycloaddition |
| CO/C(C)=C/NCC=N | 431 | 80 |  |

Start: Br.C=C=CCC(C)=O

| product | barrier (kJ/mol) | reaction energy (kJ/mol) | kind |
|---|---|---|---|
| CC(=O)C/C=C(\C)Br | 143 | -138 | addition |
| C=C(Br)CCC(C)=O | 146 | -139 | addition |